Computed barriers and reaction energies (gas phase, no zero-point energy; reactants and products apart; closed-shell steps only; from a machine-learned potential, ±0.6 kcal/mol)

C=[C:1]=C/C=C(\N=[CH2:2])C(C)C → C=[C:1]1C=CC(C(C)C)=N[CH2:2]1 (ring closure (ring of 6)): formed C1–C2; energy change -37.6 kcal/mol, Ea = 13.8 kcal/mol

---

CO[C:1](/C=C/N)([NH2:2])[SH:3] → CO[C:1](/C=C/N)=[NH:2].[SH2:3] (loss of hydrogen sulfide): broken C1–S3, N2–H4; formed S3–H4; energy change 0.4 kcal/mol, Ea = 22.7 kcal/mol

CO[C:1](/C=C/N)([NH2:2])[SH:3] → CO[C:1](/C=C/N)=[S:3].[NH3:2] (loss of ammonia): broken C1–N2, S3–H4; formed N2–H4; energy change -5.5 kcal/mol, Ea = 31.6 kcal/mol

C[O:1][C:2](N)(/C=C/N)[SH:3] → C[OH:1].N/C=C/[C:2](N)=[S:3] (loss of methanol): broken O1–C2, S3–H4; formed O1–H4; energy change -5.2 kcal/mol, Ea = 32.0 kcal/mol

COC(/C=C/N)([NH2:1])[SH:2] → COC(/C=C/N)([NH3+:1])[S-:2] ([1,3] hydrogen shift): broken S2–H3; formed N1–H3; energy change 15.6 kcal/mol, Ea = 33.6 kcal/mol

C[O:1][C:2](S)(/C=C/N)[NH2:3] → C[OH:1].N/C=C/[C:2](S)=[NH:3] (loss of methanol): broken O1–C2, N3–H4; formed O1–H4; energy change 7.6 kcal/mol, Ea = 47.1 kcal/mol

---

C[C@]12NN1[C@H]2[SH:3].ClC1O[C:2](=[O:1])O1 → C[C@]12NN1[C@H]2[S:3][C@:2]1([OH:1])O[C@@H](Cl)O1 (addition): broken S3–H4; formed O1–H4, C2–S3; energy change 0.9 kcal/mol, Ea = 42.9 kcal/mol